Calculated reactions, lowest barriers found (gas phase, electronic energies; products apart; closed-shell steps only; ±0.6 kcal/mol)

**CC(C)C1(C)OCOC1(C)C**
→ C=C(C)C(C)(OCO)C(C)C: barrier 66 kcal/mol, ΔE +15 kcal/mol
→ C=C(C(C)C)C(C)(C)OCO: barrier 67 kcal/mol, ΔE +17 kcal/mol
→ C=O.CC(=O)C(C)(C)C(C)C: barrier 78 kcal/mol, ΔE +16 kcal/mol  (loss of formaldehyde)

---

**COC1=C=NN=CO1**
→ C#N.COC(=O)C#N: barrier 6 kcal/mol, ΔE -74 kcal/mol  (retro-[4+2] cycloaddition)
→ COC#C/N=N\C=O: barrier 32 kcal/mol, ΔE +6 kcal/mol  (ring opening)
→ Cc1nncoc1=O: barrier 33 kcal/mol, ΔE -80 kcal/mol  ([1,3] shift of a group)